Calculated reactions, lowest barriers found (gas phase, no zero-point energy; products apart; ±2 kJ/mol)

reactant: C=NNC(Cl)C(=O)F
product: C=N/N=C/C(O)(F)Cl
barrier: 137 kJ/mol
reaction energy: 46 kJ/mol

reactant: C=NNC(Cl)C(=O)F
product: C=N/N=C/C(=O)F.Cl
barrier: 146 kJ/mol
reaction energy: 52 kJ/mol

reactant: C=NNC(Cl)C(=O)F
product: C=NNC(F)C(=O)Cl
barrier: 177 kJ/mol
reaction energy: 27 kJ/mol

reactant: C=NNC(Cl)C(=O)F
product: C#N.NC(Cl)C(=O)F
barrier: 283 kJ/mol
reaction energy: -61 kJ/mol

reactant: C=NNC(Cl)C(=O)F
product: C=NNC(Cl)=C=O.F
barrier: 290 kJ/mol
reaction energy: 154 kJ/mol